Calculated relative energies of isomers, kcal/mol (electronic energies, gas phase; best shapes found; ±0.6 kcal/mol)

isomer,energy
CN1C(=N)C1(C)F,0
C/C(F)=C1\NN1C,29
[CH2-][N+]1=C(C(C)F)N1,67

isomer,energy
S=C/C=C1/OCC12CO2,0
OCC1=C(C#CS)OC1,13
OCC1=COC1=C=CS,18
SC=C=C1OCC12CO2,23
S=CC#COCC1CO1,27

isomer,energy
NOC(=S)NCC/N=N/CBr,0
NOC(=S)NCCN/N=C/Br,2
NOC1=NCCN(NCBr)S1,8
NO/C(S)=N\CC/N=N/CBr,20

isomer,energy
FCC1=[S+][BH2-]O1,0
F[BH2-]OC1=[S+]C1,2
BOC(=S)CF,4
BO/C(S)=C\F,13